Calculated reactions, lowest barriers found (gas phase, no zero-point energy; products in contact; closed-shell steps only; machine-learned potential, ±0.03 eV)

CC/[NH+]=C(/C)OCOC

| product | reaction energy (eV) | barrier (eV) | kind |
|---|---|---|---|
| C/C=[NH+]/CC.COC=O | -0.14 | 2.78 |  |
| C=O.CC/[NH+]=C(/C)OC | 0.44 | 3.08 | loss of formaldehyde |
| C=O.CC[NH+](C)C(C)=O | 0.60 | 3.53 | loss of formaldehyde |
| C=C(NCC)[OH+]COC | 2.30 | 3.60 | [1,3] hydrogen shift |
| C.CC/[NH+]=C(/C)OC=O | 0.00 | 3.76 | loss of methane |
| CC/[NH+]=C(/C)O[C]OC.[H][H] | 2.94 | 4.39 | loss of hydrogen |
| C.C=[O+]C.CCN=C=O | 1.93 | 4.39 |  |

CSC[C@]12[C@@H](O)[C@]34O[C@]13[C@H]24

| product | reaction energy (eV) | barrier (eV) | kind |
|---|---|---|---|
| CSCC1=C=CC(=O)C1O | -3.23 | 0.13 |  |
| CSCC1=C[C@]2(O)O[C][C@H]12 | -1.85 | 2.37 |  |